Loss of hydrogen, calculated barrier and reaction energy (gas phase, electronic energies; products apart; closed-shell steps only)

(barrier, reaction energy; kcal/mol)
CNC/C(=C\[SiH3])CN>>CN1CC(CN)=C[SiH2]1.[H][H]  46.7 ± 0.6  -1.7 ± 0.6
NC(O)C=C(O)O>>N/C(O)=C\C(=O)O.[H][H]  50.3 ± 0.5  -1.2 ± 0.5
C[C@@H]1C(S)=C1[C@@H](C)F>>C/C(F)=C1/C(=S)C1C.[H][H]  55.2 ± 0.6  26.8 ± 0.6
CC[C@@H]1ON[C@H]2C(=O)[C@@]12Cl>>CCc1oncc(=O)c1Cl.[H][H]  75.3 ± 1.0  -18.0 ± 0.7
COC(O)F>>COC(=O)F.[H][H]  85.4 ± 0.3  12.2 ± 0.3
C[BH-](C)N(C#[NH+])CCCO>>C[BH-](C)N(C#[NH+])CCC=O.[H][H]  95.6 ± 0.7  23.6 ± 0.7